Retro-[2+1] cycloaddition: 4 computed examples (gas phase, electronic energies; products apart; machine-learned potential, ±0.6 kcal/mol)

(reaction energy, barrier; kcal/mol)
O=C1OC1(O)Br → O=C(O)Br.[C-]#[O+]: -34.2, 14.7
N=C1OC1(O)OCF → O=C(O)OCF.[C-]#[NH+]: -21.1, 20.2
NO[C@@H]1C(=O)[C@@H]1C=C=NO → NO/C=C\C=C=NO.[C-]#[O+]: -27.3, 22.2
O=NC(SN1CN1)=C(Cl)Cl → C=N.N#SC(N=O)=C(Cl)Cl: 19.0, 31.3